Ring opening, calculated (gas phase, electronic energies)

(barrier; kcal/mol)
CNC1=C(C)OO1>>CNC(=O)C(C)=O  10.2 ± 2.1
N#CC1=COC1O>>N#C/C(C=O)=C\O  12.0 ± 0.5
C=CC1CN=N1>>C=C/C=N/N=C  29.9 ± 0.4
FC1=NC2CN2N1>>F[C-]1N=CCN=[NH+]1  6.3 ± 0.5
O=C1C(=O)[C@@H]2O[C@]2(S)C1=S>>O=C1C=[O+]C(S)=C([S-])C1=O  30.4 ± 2.1
CCCC1(N)CN=N1>>C=N/N=C(\N)CCC  41.3 ± 0.6
N/C=N/C=C1/COOSC1>>N/C=N/C=C(/C[O-])C[S+]=O  7.3 ± 0.7
N[SiH2]NC1=NC1O>>N[SiH2]N[C]/N=C\O  37.1 ± 0.6
CCCC1(N)CN=N1>>C=N/N=C(/N)CCC  27.9 ± 0.6
N/C(O)=C1\NO1>>N=C([O-])C(=[NH2+])O  8.4 ± 2.1